Computed activation energies (gas phase, no zero-point energy; machine-learned potential, ±2 kJ/mol)

N#CO[C@H]1C2=C[C@H]21

| product | barrier (kJ/mol) | kind |
|---|---|---|
| O=C=N[C@@H]1C2=C[C@@H]21 | 55 | [3,3] sigmatropic shift |
| N#COC=C1C=C1 | 182 | ring opening |